Isomers, calculated energies in kJ/mol (gas phase, no zero-point energy; best shapes found; machine-learned potential)

isomer,energy
CC(=O)C#C/C=N/N,0
N/N=C/C#CC1CO1,122 ± 2
NN=C=C=C=CCO,136 ± 2
N=NC=C=CC1CO1,148 ± 2
NNC=C=C=C1CO1,222 ± 2
C=[O+][CH-]C#C/C=N/N,259 ± 3

---

isomer,energy
CC1=CC=NC(C)C1,0
C=C1C=CNC(C)C1,4 ± 2
C=C1C[C@H]2C[C@@H]1CN2,27 ± 2
C=C1C=C[NH2+]C(C)[CH-]1,278 ± 2

---

isomer,energy
CC1C(O)=NC(O)=C1SP,0
C[C@@H]1C(=O)N[C@@](O)(P)C1=S,4 ± 3
C[C@H]1C(=S)[C@](O)(P)N=C1O,59 ± 3
CC(C(=N)O)C(=S)C(=O)P,86 ± 3

---

isomer,energy
O=C1NCN/C1=C/O,0
O=CC1=C(O)NCN1,55 ± 2
[O-]C1=NC[NH2+]/C1=C/O,140 ± 2

---

isomer,energy
N[C@H](CO)[C@H]1CCSCO1,0
NC(/C=C/CSCO)CO,56 ± 3
C=C[C@@H](OCS)[C@H](N)CO,93 ± 3

---

isomer,energy
CC(C)(CO)N(N)CS,0
CC(C)(CO)[NH+](N)C[S-],83 ± 3
CC(C)(CO)N([NH3+])[CH-]S,251 ± 3

---

isomer,energy
N=C1CNN=C1CO,0
OCC12N=C1CNN2,250 ± 2
C1O[C@]23CNN[C@]12N3,259 ± 2
OCC1=N[C]CNN1,287 ± 2

---

isomer,energy
N=CC1=NOC(=S)C1=O,0
O=Nc1cnoc1C=S,161 ± 9
O=NC1=CNOC1=C=S,311 ± 3

---

isomer,energy
C=C[C@]12CN=C[C@H]1C2,0
C1=CN2CC=C(C1)C2,114 ± 2
C1=C[C@]23C[C@H]2CN1C3,172 ± 2
C1=CN2C[C@]3(C1)C[C@H]23,230 ± 2
C1=C2[CH-][N+](=CCC2)C1,391 ± 9

---

isomer,energy
O=C=C1CC(=O)N1,0
NC(=C=O)C=C=O,29 ± 2
O=C=C1CC(O)=N1,52 ± 2
O=C=C1C=C(O)N1,123 ± 2
C=C([O-])[NH+]=C=C=O,189 ± 9
O=C1O[C@]23C[C@]12N3,209 ± 2